Calculated reactions and barriers (electronic energies, gas phase; products apart; closed-shell steps only; machine-learned potential, ±0.6 kcal/mol)

reactant: N#CC[N:3](Cl)[C:2](=O)[OH:1]
product: N#CC[NH:3]Cl.O=[C:2]=[O:1]
bonds: broken O1–H4, C2–N3; formed N3–H4
barrier: 42 kcal/mol
reaction energy: -5 kcal/mol

reactant: ClN(C[C:3]#[N:4])C([OH:1])=[O:2]
product: ClN1C[C:3](=[NH:4])[O:2]C1=[O:1]
bonds: broken O1–H5; formed O2–C3, N4–H5
barrier: 58 kcal/mol
reaction energy: -1 kcal/mol

reactant: O=[C:2]([OH:1])[N:3](Cl)[CH2:4][C:5]#[N:6]
product: Cl[N:3]=[CH2:4].O=[C:2]=[O:1].[C-:5]#[NH+:6]
bonds: broken O1–H7, C2–N3, C4–C5; formed N6–H7
barrier: 59 kcal/mol
reaction energy: 29 kcal/mol

reactant: N#C[CH2:3][N:2](Cl)C(O)=[O:1]
product: N#C[CH2:3][O:1]/C(O)=[N:2]/Cl
bonds: broken N2–C3; formed O1–C3
barrier: 72 kcal/mol
reaction energy: 16 kcal/mol

reactant: N[N:3](OC(F)(F)F)[C:2](=O)[OH:1]
product: N[NH:3]OC(F)(F)F.O=[C:2]=[O:1]
bonds: broken O1–H4, C2–N3; formed N3–H4
barrier: 42 kcal/mol
reaction energy: -10 kcal/mol

reactant: CC#C[N:3](C=[O:4])[C:2](=O)[OH:1]
product: CC#C/[N:3]=C/[OH:4].O=[C:2]=[O:1]
bonds: broken O1–H5, C2–N3; formed O4–H5
barrier: 12 kcal/mol
reaction energy: 2 kcal/mol

reactant: C[C:3]#C[N:1](C(=O)O)[CH:2]=O
product: C[CH:3]=C=[N:1]C(=O)O.[O+]#[C-:2]
bonds: broken N1–C2, C2–H4; formed C3–H4
barrier: 52 kcal/mol
reaction energy: 3 kcal/mol

reactant: N[N:3](CCl)[C:2](=O)[OH:1]
product: N[NH:3]CCl.O=[C:2]=[O:1]
bonds: broken O1–H4, C2–N3; formed N3–H4
barrier: 45 kcal/mol
reaction energy: 1 kcal/mol

reactant: O=C(O)N([CH2:1]Cl)[NH2:2]
product: O=C(O)N([CH-:1]Cl)[NH3+:2]
bonds: broken C1–H3; formed N2–H3
barrier: 69 kcal/mol
reaction energy: 67 kcal/mol

reactant: O[C:1](N(CCl)[NH2:3])=[O:2]
product: O[C:1]1([OH:2])N(CCl)[NH:3]1
bonds: broken N3–H4; formed C1–N3, O2–H4
barrier: 77 kcal/mol
reaction energy: 40 kcal/mol

reactant: O=[C:2](N(CCl)[NH2:3])[OH:1]
product: O=[C:2]1N(CCl)[NH:3]1.[OH2:1]
bonds: broken O1–C2, N3–H4; formed O1–H4, C2–N3
barrier: 82 kcal/mol
reaction energy: 53 kcal/mol